[4+2] cycloaddition: 4 computed examples (electronic energies, gas phase; relative to the pair in contact; ±4 kJ/mol)

(barrier, reaction energy; kJ/mol)
- Fc1ccc(C2CO2)cc1.O=[N+]=O → O=[N+]1O[C@]2([C@@H]3CO3)C=C[C@@]1(F)C=C2: 54, 38
- C=[O+]C.c1ccc(C2CO2)cc1 → C[O+]1C[C@@H]2C=C[C@H]1C([C@H]1CO1)=C2: 82, 66
- [CH2-]C#N.c1ccc(OC2CO2)cc1 → C=C1[N-][C@]2(O[C@@H]3CO3)C=C[C@H]1C=C2: 206, 128
- C=[NH2+].Clc1ccc(C2CO2)cc1 → Cl[C@]12C=C[C@]([C@@H]3CO3)(C=C1)C[NH2+]2: 96, 56